Calculated reaction energies (gas phase, no zero-point energy; products apart; ±0.4 kcal/mol)

Start: CC1=C=C(C)[C@@H](C)C[C@H]1C

| product | reaction energy (kcal/mol) |
|---|---|
| C=CC.CC#C/C(C)=C/C | 16.6 |
| CC#C[C@]1(C)[C@H](C)C[C@@H]1C | -4.8 |
| CC1=C[C@@]2(C)C[C@H]2C[C@H]1C | -29.6 |
| C=CC(C)=C=C(C)C(C)C | -8.7 |

Start: CN/C(F)=C\CO

| product | reaction energy (kcal/mol) |
|---|---|
| C=C/C(F)=N/C.O | 0.4 |
| C/N=C(\F)CCO | -13.4 |
| CN=C=CCO.F | 18.7 |